Calculated reactions, lowest barriers found (gas phase, no zero-point energy; reactants and products apart; closed-shell steps only; ±0.04 eV)

Reactions of C=C1CC1(C)Cl.CONC(O)S

| product | barrier (eV) | reaction energy (eV) | kind |
|---|---|---|---|
| CON[C@@H](S)O[C@@]1(C)C[C@]1(C)Cl | 2.21 | -1.12 | addition |
| CON(C[C@@H]1C[C@]1(C)Cl)[C@H](O)S | 3.01 | -1.46 | addition |

Reactions of C=O.O=P(O)(O)O

| product | barrier (eV) | reaction energy (eV) | kind |
|---|---|---|---|
| O=P(O)(O)OCO | 0.13 | -0.72 | addition |
| O=COP(=O)(O)O.[H][H] | 2.84 | 0.09 |  |

Reactions of C=[N+](C)[O-].FC(F)(F)c1ccco1

| product | barrier (eV) | reaction energy (eV) | kind |
|---|---|---|---|
| CN1C[C@@]2(C(F)(F)F)OC=C[C@H]2O1 | 0.74 | -0.87 | [3+2] cycloaddition |
| CN1C[C@@H]2C=CO[C@]2(C(F)(F)F)O1 | 0.86 | -1.00 | [3+2] cycloaddition |
| CN(O)Cc1coc(C(F)(F)F)c1 | 1.51 | -0.95 | addition |